Calculated barriers for different R in [R]C(NC)C(=O)O (loss of carbon dioxide) (gas phase, no zero-point energy; products apart; closed-shell steps only; lowest routes found; from a machine-learned potential, ±3 kJ/mol)

R = difluoromethyl: CNC(C(=O)O)C(F)F → CNCC(F)F.O=C=O

| R | barrier (kJ/mol) | reaction energy (kJ/mol) |
|---|---|---|
| dimethylphosphino | 317 | -12 |
| H | 311 | -15 |
| isopropyl | 325 | -11 |
| oxiranyl | 290 | -19 |
| difluoromethyl | 330 | -30 |